Easiest reactions found, calculated (gas phase, no zero-point energy; reactants and products apart; closed-shell steps only; ±0.03 eV)

reaction, reaction energy, barrier (eV)
C=CCC(=O)[S+](C)[BH2-]C >> C.C=CCC(=O)SBC  -0.78  3.17
C=CCC(=O)[S+](C)[BH2-]C >> C=C/C=C(\O)[S+](C)[BH2-]C  0.51  3.23
C=CCC(=O)[S+](C)[BH2-]C >> C#C.C=C(O)[S+](C)[BH2-]C  2.20  3.33
C=CCC(=O)[S+](C)[BH2-]C >> C[BH2-][S+]1CC(C)CC1=O  -0.89  3.96
COC(=S)S.N=CC#CCS >> COC(=S)S/C(=C/C=N)CS  -1.55  1.07
COC(=S)S.N=CC#CCS >> COC1(S)NC=C=C(CS)S1  -0.10  1.52